Computed reactant, transition state and product (gas phase, no zero-point energy; ±0.7 kcal/mol)

CC=C=C=CC(NC)OC → C#C/C=C\C.C/N=C/OC

23
reactant, positions in Å
C -4.205 -0.030 -1.576
C -3.101 0.442 -0.680
C -1.866 -0.029 -0.712
C -0.691 -0.501 -0.757
C 0.549 -0.953 -0.760
C 1.608 -0.455 0.196
N 1.203 0.608 1.078
C 1.194 1.921 0.447
O 2.017 -1.592 0.918
C 3.204 -1.369 1.656
H -5.023 -0.446 -0.985
H -4.612 0.801 -2.152
H -3.849 -0.792 -2.265
H -3.338 1.214 0.044
H 0.847 -1.732 -1.450
H 2.458 -0.072 -0.389
H 0.286 0.395 1.450
H 0.541 1.991 -0.428
H 0.871 2.660 1.177
H 2.209 2.177 0.141
H 3.074 -0.556 2.369
H 3.424 -2.293 2.181
H 4.035 -1.130 0.984

23
transition state, 46.9 kcal/mol above the reactant
C -3.807 0.072 -0.806
C -2.608 0.471 -0.007
C -1.367 0.048 -0.240
C -0.704 -0.766 -1.128
C 0.491 -1.119 -1.347
C 1.575 -0.377 -0.000
N 1.010 0.632 0.659
C 1.152 1.912 -0.037
O 1.792 -1.549 0.707
C 2.761 -1.376 1.733
H -4.555 -0.401 -0.169
H -4.277 0.948 -1.256
H -3.532 -0.621 -1.596
H -2.763 1.153 0.821
H 1.073 -1.761 -1.977
H 2.387 -0.118 -0.688
H -0.394 0.392 0.462
H 0.896 1.846 -1.099
H 0.497 2.644 0.429
H 2.180 2.268 0.050
H 2.425 -0.638 2.459
H 2.883 -2.344 2.209
H 3.718 -1.059 1.309

23
product, -2.4 kcal/mol relative to the reactant
C -3.713 0.399 -0.737
C -2.587 0.473 0.238
C -1.351 -0.008 0.040
C -0.936 -0.674 -1.150
C -0.543 -1.243 -2.142
C 2.281 -0.487 0.132
N 1.950 0.671 0.511
C 1.697 1.641 -0.538
O 2.558 -1.494 0.970
C 2.476 -1.162 2.355
H -4.564 -0.127 -0.303
H -4.058 1.401 -0.996
H -3.416 -0.113 -1.650
H -2.783 0.965 1.183
H -0.206 -1.749 -3.012
H 2.374 -0.809 -0.905
H -0.595 0.111 0.806
H 1.805 1.226 -1.545
H 0.685 2.029 -0.434
H 2.385 2.477 -0.426
H 1.466 -0.852 2.614
H 2.747 -2.066 2.888
H 3.161 -0.352 2.591

Changing bonds at start, saddle and product (Å; atoms numbered as listed): C5–C6 1.51, 1.88, 3.70; N7–H17 1.01, 1.44, 2.62; C3–H17 3.08, 1.25, 1.08